Calculated relative energies of isomers, kcal/mol (gas phase, no zero-point energy; best shapes found; from a machine-learned potential, ±0.5 kcal/mol)

N=CC(=S)C=N < N=C=CSC=N < N=CSC1=CN1
0.0, 7.0, 58.0

CP1CN[C@@H](S)[C@]1(C)P < C=N[C@@H](S)[C@](C)(P)PC < C=[NH+][C@@H]([S-])[C@](C)(P)PC
0.0, 18.2, 36.8